Dissociation, calculated barrier and reaction energy (gas phase, no zero-point energy; products in contact; closed-shell steps only)

(barrier, reaction energy; kJ/mol)
CCC(N)SN → CCC=[NH2+].N[S-]: 246 ± 9, 232 ± 9
C=C(C#N)SC(Br)NC → C=C(C#N)S/C=[NH+]/C.[Br-]: 79 ± 3, 23 ± 3
C=NNC1(Cl)CNP1CN → C=NNC1=P(CN)=[NH+]C1.[Cl-]: 83 ± 3, 39 ± 3
CS/C([O-])=N\CC#N → C=NC(=O)SC.[C-]#N: 129 ± 2, 121 ± 2
C#C/C(C)=C/C(Br)NC → C#C/C(C)=C/C=[NH+]/C.[Br-]: 62 ± 3, 13 ± 3
C=C1CCN(Br)N1C(O)=S → C=C1CCN=[N+]1C(O)=S.[Br-]: 110 ± 9, 88 ± 3
CS/C([O-])=N\CC#N → C[S-].N#CCN=C=O: 108 ± 2, 53 ± 2
N/C(=C/C(N)Br)CF → N/C(=C/C=[NH2+])CF.[Br-]: 64 ± 2, 29 ± 2
C/C(=C/[SiH3])P(C)C#COSCl → C/C(=C/[SiH3])P(C)#CC#[O+].[S-]Cl: 39 ± 3, 34 ± 9
C=C(ONC)P(C)CC → C=C=[P+](C)CC.CN[O-]: 271 ± 9, 249 ± 9